Calculated reactions, lowest barriers found (gas phase, electronic energies; products apart; ±3 kJ/mol)

CC(=O)[C@H](C)[C@@](C)(F)CO
→ C[C@H]1[C@](C)(O)OC[C@]1(C)F: Ea = 164 kJ/mol   ΔE = -17 kJ/mol
→ C=C(CO)C(C)C(C)=O.F: Ea = 223 kJ/mol   ΔE = +77 kJ/mol  (loss of hydrogen fluoride)
→ C=C(O)[C@H](C)[C@@](C)(F)CO: Ea = 284 kJ/mol   ΔE = +44 kJ/mol  ([1,3] hydrogen shift)
→ C/C(F)=C/O.C/C=C(/C)O: Ea = 293 kJ/mol   ΔE = +139 kJ/mol
→ C.C[C@H]1C(=O)OC[C@]1(C)F: Ea = 311 kJ/mol   ΔE = -25 kJ/mol  (loss of methane)
→ C=C=O.CCC(C)(F)CO: Ea = 383 kJ/mol   ΔE = +113 kJ/mol  (loss of ketene)